Calculated reaction energies (electronic energies, gas phase; reactants and products apart; closed-shell steps only; from a machine-learned potential)

C=NC#C[C@@]1(C)C[C@@]1(C)O

| product | reaction energy (kcal/mol) |
|---|---|
| C=NC=C=C(C)CC(C)=O | -23 ± 1 |
| CN=C=C1[C@@H]2[C@@]1(C)[C@]2(C)O | 14 ± 1 |
| C=NC#CC1(C)CC1=C.O | 26 ± 1 |

* * *

N#CCCS.S

| product | reaction energy (kcal/mol) |
|---|---|
| N=C(S)CCS | -5 ± 1 |
| SCC[C]NS | 48 ± 1 |

* * *

C=C=NC(C)C.O=c1oc(=O)c(=O)os1

| product | reaction energy (kcal/mol) |
|---|---|
| CC(C)[N+]#CCC(=O)C(=O)OSC(=O)[O-] | -14 ± 1 |
| C=C=N[C@@H](C)C[C@]1(O)OSC(=O)OC1=O | -21 ± 1 |

* * *

CO.NCS

| product | reaction energy (kcal/mol) |
|---|---|
| CSCN.O | -13 ± 1 |
| C[NH2+]C[S-].O | 13 ± 1 |
| CNCS.O | -8 ± 1 |

* * *

C/C(N)=N/[SiH3].C=C(F)CCN

| product | reaction energy (kcal/mol) |
|---|---|
| CC(=N)N([SiH3])CC(F)CCN | -18 ± 1 |
| C/C(=N\[SiH3])NC(C)(F)CCN | -23 ± 1 |

* * *

CC1(C)[SH+][BH2-]C1/C=C/C=N

| product | reaction energy (kcal/mol) |
|---|---|
| CC1(C)SBC1/C=C/C=N.[H][H] | 3 ± 1 |
| C=C(C)[SH+][BH2-]/C=C/CC=N | 16 ± 1 |
| CC1(C)[SH+]BC1[CH-]CC=N | 71 ± 2 |
| CC1(C)[SH+][BH-]2C(/C=C/N)C21 | 11 ± 1 |

* * *

CN.O=C(O)CS

| product | reaction energy (kcal/mol) |
|---|---|
| CNC(O)(O)CS | -4 ± 1 |
| CNC(=O)CS.O | -8 ± 1 |

* * *

C=C/C=C\OC.CN=[N+]=[N-]

| product | reaction energy (kcal/mol) |
|---|---|
| CO/C=C\C1CN=NN1C | -25 ± 1 |
| C=C=CC(OC)/[N+]([NH-])=N\C | 26 ± 1 |